Computed activation energies (gas phase, electronic energies; relative to the pair in contact; ±0.8 kcal/mol)

Reactions of CS(=O)(=O)c1ccccc1.C[O-]
1. C=S(=O)([O-])c1ccccc1.CO; Ea = 2.1 kcal/mol
2. CO.CS(=O)(=O)c1[c-]cccc1; Ea = 5.6 kcal/mol
3. CO.CS(=O)(=O)c1cc[c-]cc1; Ea = 11.5 kcal/mol
4. CO.CS(=O)([O-])=C1C=C=CC=C1; Ea = 12.2 kcal/mol
5. COC.O=S([O-])c1ccccc1; Ea = 28.5 kcal/mol